Computed reactions, easiest found (gas phase, electronic energies; reactants and products apart; closed-shell steps only; from a machine-learned potential)

reaction, barrier, reaction energy (kcal/mol)
CN(C)C[SiH]1OCCCO1 >> C[NH+](C)C[Si-]1OCCCO1  56 ± 1  41 ± 1
CN(C)C[SiH]1OCCCO1 >> C=CCO[SiH](O)CN(C)C  78 ± 1  7 ± 1
CN(C)C[SiH]1OCCCO1 >> CCCO[Si](=O)CN(C)C  83 ± 1  9 ± 1
CN(C)C[SiH]1OCCCO1 >> CN1CCCCO[SiH](O)C1  110 ± 1  -11 ± 1
CN(C)C[SiH]1OCCCO1 >> CN(C)C[Si]1(O)CCCO1  111 ± 2  -20 ± 1
O=C=NC1=CN1.O=COC1CN1 >> C1=NC1.NC=C=NC(=O)OC=O  27 ± 1  -21 ± 1
O=C=NC1=CN1.O=COC1CN1 >> O=C(/N=C1\CN1)C(=O)OC1CN1  44 ± 1  -43 ± 1
O=C=NC1=CN1.O=COC1CN1 >> O=COC1(C(=O)/N=C2\CN2)CN1  46 ± 1  -52 ± 1
CC(C)=NC=O.N#CC1=CCS1 >> CC1(C)N=CO[C@]2(C#N)SC[C@H]12  25 ± 1  -26 ± 1
CC(C)=NC=O.N#CC1=CCS1 >> CC1(C)N=CO[C@H]2CS[C@]21C#N  25 ± 1  -28 ± 1
CC(C)=NC=O.N#CC1=CCS1 >> CC(C)=N[C@H]1N=C=C2SC[C@@H]2O1  48 ± 1  39 ± 1
C[C@H](O)[C@](P)(Cl)OCl >> CC(O)C(=P)OCl.Cl  36 ± 1  13 ± 1
C[C@H](O)[C@](P)(Cl)OCl >> CC(O)(P)C(=O)Cl.Cl  39 ± 2  -46 ± 1
C[C@H](O)[C@](P)(Cl)OCl >> C/C(O)=C(\P)OCl.Cl  45 ± 1  6 ± 1
C=C1CC(=S)OCN1 >> C=C1C=C(S)OCN1  54 ± 1  6 ± 1
C=C1CC(=S)OCN1 >> CC1=NCOC(=S)C1  65 ± 1  -7 ± 1
C=C1CC(=S)OCN1 >> C1N[C@]23CS[C@]2(C3)O1  72 ± 1  42 ± 1
C=C1CC(=S)OCN1 >> C=O.N=C1CC(=S)C1  83 ± 1  41 ± 1
O=C1CC(c2ccncc2)C(=O)N1 >> O=C1N=C(O)CC1c1ccncc1  54 ± 1  16 ± 1
O=C1CC(c2ccncc2)C(=O)N1 >> O=C1CC(c2ccncc2)C(O)=N1  55 ± 1  16 ± 1
O=C1CC(c2ccncc2)C(=O)N1 >> O=C=NC(=O)CCc1ccncc1  109 ± 1  17 ± 1
O=C1CC(c2ccncc2)C(=O)N1 >> CC(C(=O)N=C=O)c1ccncc1  110 ± 1  17 ± 1
O=C1CC(c2ccco2)C(=O)N1 >> O=C1N=C(O)CC1c1ccco1  54 ± 1  16 ± 1
O=C1CC(c2ccco2)C(=O)N1 >> O=C1CC(c2ccco2)C(O)=N1  55 ± 1  16 ± 1
O=C1CC(c2ccco2)C(=O)N1 >> O=C1C[C@@]2(C(=O)N1)[C@H]1C=CO[C@H]12  71 ± 1  22 ± 1
O=C1CC(c2ccco2)C(=O)N1 >> O=C1CC(c2ccco2)=C(O)N1  77 ± 1  15 ± 1
O=C1CC(c2ccco2)C(=O)N1 >> O=C=NC(=O)C/C=C1/C=CCO1  78 ± 1  31 ± 1
O=C1CC(c2ccco2)C(=O)N1 >> NC(=O)C(C=C=O)c1ccco1  83 ± 1  33 ± 1
O=C1CC(c2ccco2)C(=O)N1 >> O=C1C/C(=C2/C=CCO2)C(=O)N1  85 ± 1  5 ± 1
O=C1CC(c2ccco2)C(=O)N1 >> N=C1OC(=O)CC1c1ccco1  87 ± 1  18 ± 1
O=C1CC(c2ccco2)C(=O)N1 >> O=C=NC(=O)CCc1ccco1  108 ± 1  17 ± 1
O=C1CC(c2ccco2)C(=O)N1 >> CC(C(=O)N=C=O)c1ccco1  109 ± 1  18 ± 1
O=C1C[C@H]([C@@H]2CO2)C(=O)N1 >> O=C1N=C(O)C[C@@H]1[C@@H]1CO1  54 ± 1  16 ± 1
O=C1C[C@H]([C@@H]2CO2)C(=O)N1 >> O=C1C[C@H]([C@@H]2CO2)C(O)=N1  55 ± 1  17 ± 1
O=C1C[C@H]([C@@H]2CO2)C(=O)N1 >> O=C1C/C(=C/CO)C(=O)N1  57 ± 1  -13 ± 1
O=C1C[C@H]([C@@H]2CO2)C(=O)N1 >> CC(=O)C1CC(=O)NC1=O  61 ± 2  -29 ± 1
O=C1C[C@H]([C@@H]2CO2)C(=O)N1 >> O=CCC1CC(=O)NC1=O  62 ± 2  -23 ± 1
O=C1C[C@H]([C@@H]2CO2)C(=O)N1 >> O=C1CC(C2CO2)=C(O)N1  78 ± 1  19 ± 1
O=C1C[C@H]([C@@H]2CO2)C(=O)N1 >> O=C1NC(O)=C[C@@H]1[C@@H]1CO1  79 ± 1  25 ± 1
O=C1C[C@H]([C@@H]2CO2)C(=O)N1 >> NC(=O)[C@H](C=C=O)[C@@H]1CO1  79 ± 1  32 ± 1
O=C1C[C@H]([C@@H]2CO2)C(=O)N1 >> O=C=NC(=O)CCC1CO1  110 ± 1  18 ± 1